Computed activation energies (gas phase, electronic energies; relative to separate molecules; closed-shell steps only; from a machine-learned potential)

Reactant: N/C(=C\O)CO.O=C1CNO1
Product: O=C(CNO)N/C(=C\O)CO
Barrier: 31.4 ± 0.8 kcal/mol

Reactant: N/C(=C\O)CO.O=C1CNO1
Product: N/C(=C\O)COC(=O)CNO
Barrier: 36.1 ± 0.8 kcal/mol

Reactant: N/C(=C\O)CO.O=C1CNO1
Product: N/C(=C\OC(=O)CNO)CO
Barrier: 36.4 ± 0.8 kcal/mol

Reactant: N/C(=C\O)CO.O=C1CNO1
Product: N/C(=C\O)COC1(O)CNO1
Barrier: 40.1 ± 0.8 kcal/mol


Reactant: C/C=C/[C@@]1(C)C[C@@H](C)[C@]1(C)N
Product: C=C(N)C(C)C/C(C)=C\CC
Barrier: 42.3 ± 0.8 kcal/mol

Reactant: C/C=C/[C@@]1(C)C[C@@H](C)[C@]1(C)N
Product: C[C@H]1C[C@@]2(C)C[C@@H](C)[C@@]2(N)C1
Barrier: 75.7 ± 2.1 kcal/mol

Reactant: C/C=C/[C@@]1(C)C[C@@H](C)[C@]1(C)N
Product: C/C=C/C1(C)CC(C)=C1C.N
Barrier: 79.0 ± 0.8 kcal/mol

Reactant: C/C=C/[C@@]1(C)C[C@@H](C)[C@]1(C)N
Product: C/C=C/[C@@H](C)C[C@@H](C)C(C)=N
Barrier: 80.0 ± 0.8 kcal/mol


Reactant: CONC1=C(C#N)OCO1
Product: C=O.N#CC1OCOC1=N
Barrier: 27.2 ± 0.7 kcal/mol

Reactant: CONC1=C(C#N)OCO1
Product: CO/N=C1\OCOC1=C=N
Barrier: 50.7 ± 0.7 kcal/mol

Reactant: CONC1=C(C#N)OCO1
Product: CO/N=C1\OCOC1C#N
Barrier: 60.4 ± 0.7 kcal/mol


Reactant: C=C1O[SiH2]1.C=C=CC(=S)Br
Product: C#C/C=C(\Br)S[SiH2]C(C)=O
Barrier: 17.1 ± 0.9 kcal/mol

Reactant: C=C1O[SiH2]1.C=C=CC(=S)Br
Product: C=C(/C=C(/[S-])Br)CC1=[O+][SiH2]1
Barrier: 20.4 ± 0.9 kcal/mol

Reactant: C=C1O[SiH2]1.C=C=CC(=S)Br
Product: C=C[C@@H](C(=S)Br)[Si@@H]1OC1=C
Barrier: 24.7 ± 0.7 kcal/mol

Reactant: C=C1O[SiH2]1.C=C=CC(=S)Br
Product: C=C/C=C(\Br)S[SiH]1OC1=C
Barrier: 28.5 ± 0.8 kcal/mol

Reactant: C=C1O[SiH2]1.C=C=CC(=S)Br
Product: C#C[C@@H](C(=S)Br)[C@]1(C)O[SiH2]1
Barrier: 32.6 ± 0.7 kcal/mol


Reactant: CSC(=O)/C(C)=C\F
Product: C=S.CC(=C=O)CF
Barrier: 58.0 ± 0.6 kcal/mol

Reactant: CSC(=O)/C(C)=C\F
Product: C/C(C=O)=C/F.C=S
Barrier: 118.5 ± 0.6 kcal/mol


Reactant: CCC(O)/C=C(\N)S
Product: CCC(O)/C=C(\[NH3+])[S-]
Barrier: 34.3 ± 0.6 kcal/mol

Reactant: CCC(O)/C=C(\N)S
Product: CCC(O)CC(N)=S
Barrier: 44.4 ± 0.6 kcal/mol

Reactant: CCC(O)/C=C(\N)S
Product: CC/C=C/C(N)=S.O
Barrier: 50.6 ± 0.6 kcal/mol

Reactant: CCC(O)/C=C(\N)S
Product: C=C.NC(S)/C=C\O
Barrier: 72.0 ± 0.6 kcal/mol